Computed reactions, easiest found (gas phase, no zero-point energy; reactants and products apart; closed-shell steps only)

Start: C[C@H]1N=C2OC=C=C[C@]21Cl

| product | barrier (eV) | reaction energy (eV) |
|---|---|---|
| C#C/C=C(\Cl)C(C)N=C=O | 0.93 ± 0.03 | -2.26 ± 0.03 |
| C/C=N\C1=C(Cl)C=C=CO1 | 1.47 ± 0.03 | -0.47 ± 0.03 |
| C=C/N=c1/occcc1Cl | 2.67 ± 0.03 | -2.37 ± 0.03 |
| C/C=C(/Cl)C=C=COC#N | 2.76 ± 0.03 | -0.91 ± 0.03 |

Start: CC#C/C(=C\C)CC

| product | barrier (eV) | reaction energy (eV) |
|---|---|---|
| C=C.CC=C=C=CC | 2.86 ± 0.02 | 1.73 ± 0.02 |
| CC#CC1(CC)CC1 | 3.46 ± 0.09 | 0.45 ± 0.01 |

Start: CN(O)C(C)(Br)C=O

| product | barrier (eV) | reaction energy (eV) |
|---|---|---|
| CN1O[C@H](O)[C@@]1(C)Br | 2.36 ± 0.02 | 0.44 ± 0.02 |
| C/N=C(\C)Br.O=CO | 2.41 ± 0.03 | -1.26 ± 0.02 |
| C/C(Br)=C\O.C=NO | 2.60 ± 0.02 | 0.99 ± 0.02 |
| C=NC(C)(Br)C=O.O | 2.73 ± 0.02 | -0.88 ± 0.02 |
| C=C(Br)N(C)O.C=O | 3.74 ± 0.03 | 1.60 ± 0.02 |

Start: C=C=C=C[SiH]1CCCC1

| product | barrier (eV) | reaction energy (eV) |
|---|---|---|
| CC#CC=[Si]1CCCC1 | 2.34 ± 0.03 | 0.30 ± 0.03 |
| C=C=C1C[Si]12CCCC2 | 2.68 ± 0.09 | 0.27 ± 0.03 |
| CC#C[C@H]1[C@@H]2CCC[Si@H]12 | 3.07 ± 0.09 | 0.50 ± 0.03 |

Start: COC(OC)(SCN)C(C)C

| product | barrier (eV) | reaction energy (eV) |
|---|---|---|
| COC(OC)=C(C)C.NCS | 2.16 ± 0.03 | 0.80 ± 0.03 |
| COC(=O)C(C)C.CSCN | 3.37 ± 0.03 | -0.85 ± 0.03 |
| CC(C)CN.COC(=S)OC | 4.12 ± 0.03 | 0.00 ± 0.03 |

Start: N/C(F)=C\S.NC(O)(O)C=S

| product | barrier (eV) | reaction energy (eV) |
|---|---|---|
| NC(O)(O)CSC(N)(F)C=S | 0.27 ± 0.03 | -1.02 ± 0.03 |
| NC(O)(O)[C@H](S)[C@](N)(F)C=S | 0.67 ± 0.03 | -1.17 ± 0.03 |
| N=C(F)CS.OC1(O)NC1S | 1.29 ± 0.03 | 0.49 ± 0.03 |
| NC(N)(F)C(S)SC=C(O)O | 1.40 ± 0.04 | -1.36 ± 0.03 |
| N/C(F)=C\SSCC(N)(O)O | 2.05 ± 0.03 | -1.46 ± 0.03 |

Start: C=C(OC)/C(Br)=C(\C)CC

| product | barrier (eV) | reaction energy (eV) |
|---|---|---|
| C=C(CC)/C(Br)=C(\C)OC | 1.77 ± 0.03 | 0.16 ± 0.03 |
| CCC1(C)CC(OC)=C1Br | 1.88 ± 0.03 | 0.15 ± 0.03 |
| C=C=C(Br)C(C)CC.C=O | 2.72 ± 0.03 | 1.19 ± 0.03 |
| CO/C(C)=C(\Br)C1(C)CC1 | 3.23 ± 0.03 | 0.42 ± 0.03 |
| C=C(CC)[C@]1(Br)C[C@H]1OC | 3.32 ± 0.09 | 0.60 ± 0.03 |

Start: OC/C=C/[C@H]1N[C@H](Cl)S1

| product | barrier (eV) | reaction energy (eV) |
|---|---|---|
| Cl.OC/C=C/C1N=CS1 | 0.98 ± 0.03 | 0.46 ± 0.03 |
| OC/C=C/C([S-])/[NH+]=C/Cl | 1.60 ± 0.03 | 1.06 ± 0.03 |
| OC/C=C/C([S-])/[NH+]=C\Cl | 1.93 ± 0.09 | 1.17 ± 0.03 |